Easiest computed reactions found for N#C[SiH2]Cl, by partner (gas phase, electronic energies; reactants and products apart)

methanethiol: CS[SiH](Cl)C#N.[H][H], barrier 41.8 ± 0.4 kcal/mol, ΔE -12.5 ± 0.4 kcal/mol
furan: N#C[Si@H](Cl)[C@H]1C=CCO1, barrier 30.9 ± 0.6 kcal/mol, ΔE -9.2 ± 0.6 kcal/mol
hydrogen cyanide: N#C[SiH2]/N=C\Cl, barrier 40.3 ± 0.4 kcal/mol, ΔE 6.1 ± 0.4 kcal/mol
hydroxyborane: N#C[SiH3].OBCl, barrier 29.0 ± 0.4 kcal/mol, ΔE -2.6 ± 0.4 kcal/mol
phenol: N=C([SiH2]Cl)C1C=CC=CC1=O, barrier 33.7 ± 0.8 kcal/mol, ΔE 13.5 ± 0.8 kcal/mol
acetic acid: CC(=O)OC(=N)[SiH2]Cl, barrier 27.1 ± 0.6 kcal/mol, ΔE -0.2 ± 0.6 kcal/mol
methyl vinyl ether: COC(C)N=C=[SiH]Cl, barrier 42.5 ± 0.6 kcal/mol, ΔE 19.6 ± 0.6 kcal/mol
silane: N#C[SiH3].[SiH3]Cl, barrier 43.2 ± 0.3 kcal/mol, ΔE -1.0 ± 0.3 kcal/mol
borane: B/N=C\[SiH2]Cl, barrier 4.0 ± 0.3 kcal/mol, ΔE -33.1 ± 0.3 kcal/mol
hydrogen sulfide: Cl.N#C[SiH2]S, barrier 37.0 ± 0.3 kcal/mol, ΔE 8.0 ± 0.3 kcal/mol